Loss of ethylene, calculated (gas phase, electronic energies; products apart; closed-shell steps only)

(barrier, reaction energy; kJ/mol)
CCC1(S)CN=C1C | C=C.CC1=C(S)CN1 | 258 ± 2 | 149 ± 2
C/C=C(\C=O)CCC | C=C.C=C(C=O)CC | 245 ± 1 | 108 ± 1
CCNN/C=C(/C)N | C/C(N)=C/NN.C=C | 309 ± 2 | 89 ± 2
CCON(C)[C@@H](Br)[C@@H](C)Cl | C=C.C[C@@H](Cl)[C@H](Br)N(C)O | 296 ± 3 | 82 ± 3
CCCC1=C(Cl)C1 | C=C.C=C1CC1Cl | 234 ± 2 | 66 ± 2
CC[C@@H](C)C1=N[C@@H](Cl)NS1 | C/C=C1\NC(Cl)NS1.C=C | 269 ± 3 | 160 ± 3
CCOC(O)CCl | C=C.OC(O)CCl | 300 ± 2 | 76 ± 2
C=C(CCC)NNCC | C=C.C=C(C)NNCC | 254 ± 3 | 113 ± 3
CCC/C(N)=N/C(F)=S | C=C.C=C(N)NC(F)=S | 281 ± 3 | 163 ± 3
C=CC(C)(F)SCC | C=C.C=CC(C)(F)S | 335 ± 2 | 110 ± 2